[R]CS(=O)(=O)Cl with methylamine (addition): calculated barriers for 9 substituents R (gas phase, electronic energies; relative to separate molecules; lowest routes found; machine-learned potential, ±0.6 kcal/mol)

R = mercapto: CN.O=S(=O)(Cl)CS → CNS(=O)(O)(Cl)CS

barrier, kcal/mol
C#CCCS(=O)(=O)Cl.CN → C#CCCS(=O)(O)(Cl)NC: 46
CN.O=S(=O)(Cl)COC(F)(F)F → CNS(=O)(O)(Cl)COC(F)(F)F: 46
CN.CS(=O)(=O)Cl → CNS(C)(=O)(O)Cl: 48
CN.O=S(=O)(Cl)CF → CNS(=O)(O)(Cl)CF: 45
CN.O=S(=O)(Cl)C[SiH3] → CNS(=O)(O)(Cl)C[SiH3]: 46
CN.O=S(=O)(Cl)CC1CC1 → CNS(=O)(O)(Cl)CC1CC1: 49
CN.NCCS(=O)(=O)Cl → CNS(=O)(O)(Cl)CCN: 49
CN.O=S(=O)(Cl)CS → CNS(=O)(O)(Cl)CS: 49
CN.O=S(=O)(Cl)CCF → CNS(=O)(O)(Cl)CCF: 43